Substituent effects on [R]C1=CC(=O)C=CC1=O with ozone ([3+2] cycloaddition), computed (electronic energies, gas phase; relative to separate molecules; lowest routes found; machine-learned potential)

R = amino: NC1=CC(=O)C=CC1=O.O=[O+][O-] → NC1=CC(=O)[C@H]2OOO[C@H]2C1=O

| R | barrier (kcal/mol) | reaction energy (kcal/mol) |
|---|---|---|
| dimethylamino | 3.4 ± 1.0 | -45.7 ± 1.0 |
| amino | 4.7 ± 0.9 | -43.5 ± 0.8 |
| tert-butyl | 5.0 ± 0.6 | -43.3 ± 0.7 |
| trimethylsilyl | 5.4 ± 1.1 | -42.8 ± 1.1 |
| 2-oxopropyl | 5.6 ± 0.6 | -42.6 ± 0.6 |
| H | 6.0 ± 0.5 | -42.0 ± 0.5 |
| chloro | 6.0 ± 0.8 | -41.8 ± 0.9 |
| allyl | 6.3 ± 0.6 | -42.7 ± 0.6 |
| trifluoromethyl | 6.3 ± 1.1 | -41.0 ± 1.1 |
| 2-hydroxyethyl | 6.8 ± 0.6 | -42.2 ± 0.6 |